Isomers by computed energy, eV (electronic energies, gas phase; best shapes found; from a machine-learned potential)

isomer,energy
CC1C(=N)ON(C)/C1=C/SN,0.00
CC1C(=N)CN(O)/C1=C/SN,0.11 ± 0.03
CC(C#N)/C(=C\SN)N(C)O,0.21 ± 0.03
CC(=C=N)/C(=C\SN)N(C)O,1.30 ± 0.03

isomer,energy
O=Nc1ccc(SCl)o1,0.00
O=NC1(Cl)C=CC(=S)O1,0.01 ± 0.03
O=NC1=CC(Cl)C(=S)O1,0.30 ± 0.03
O=N/C(Cl)=C\C1SC1=O,0.54 ± 0.03
O=NC(=O)C(Cl)C=C=S,0.85 ± 0.09

isomer,energy
CC#C/C=C(\[O-])CO,0.00
CC#CCC(=O)C[O-],0.90 ± 0.01
CC#CC/C([O-])=C\O,0.98 ± 0.01

isomer,energy
CC(O)(O)C(N)=O,0.00
CC(O)(O)NC=O,0.19 ± 0.02
CC(O)(O)/C=[NH+]/[O-],2.84 ± 0.02
CC(O)(O)C1NO1,3.06 ± 0.02

isomer,energy
C[C@@H]1NNC[C@]1(N)Cl,0.00
C[C@@H]1NNC[C@@]1(N)Cl,0.01 ± 0.02
C=CC(N)(Cl)CNN,0.75 ± 0.02
C=CC([NH3+])(Cl)[CH-]NN,4.12 ± 0.02

isomer,energy
C=C/C=C(\[O-])CO,0.00
C=CCC(=O)C[O-],1.00 ± 0.01
C=CC/C([O-])=C\O,1.05 ± 0.01
O=C1C[CH-]COC1,1.66 ± 0.01
C=[C-]CC(=O)CO,1.66 ± 0.01

isomer,energy
O=C1SC=C2SN12,0.00
O=C=N[S+]=C=C[S-],0.07 ± 0.02
O=C=NSC1=CS1,0.35 ± 0.02

isomer,energy
C[C@@H]1OCS[C@H]1OCCl,0.00
ClCOC1CCOCS1,0.02 ± 0.03
C=CC(OCCl)SCO,0.75 ± 0.03

isomer,energy
CC1=C=C(F)OC(=O)N1,0.00
CC1=C=C(F)OC(O)=N1,0.53 ± 0.03
CC1C2=C(F)OC(=O)N21,0.92 ± 0.03

isomer,energy
C=C1CCNNC1(C)N,0.00
C=CCCNNC(C)=N,0.26 ± 0.03
C=C(CCNN)C(C)=N,0.41 ± 0.03
C[C@@]1(N)N2NCC[C@]21C,0.42 ± 0.03
C=C1CCN[N-]C1(C)[NH3+],2.43 ± 0.03
C=C1[CH-]C[NH2+]NC1(C)N,2.55 ± 0.03